Computed reactions and barriers (gas phase, no zero-point energy; reactants and products apart; closed-shell steps only; from a machine-learned potential)

reactant: BrCC1=C[CH2:1][O:2]1
product: BrCC(C=[CH2:1])=[O:2]
bonds: broken C1–O2
reaction energy: -1.13 ± 0.02 eV
barrier: 1.20 ± 0.02 eV

reactant: C1OC([CH2:2][Br:1])=[CH:3]1
product: C1OC(=[CH2:2])[CH:3]1[Br:1]
bonds: broken Br1–C2; formed Br1–C3
reaction energy: -0.25 ± 0.02 eV
barrier: 2.03 ± 0.09 eV

reactant: C1=C([CH2:2][Br:1])O[CH2:3]1
product: C1=[CH:3]OC1=[CH2:2].[BrH:1]
bonds: broken Br1–C2, C3–H4; formed Br1–H4
reaction energy: 0.90 ± 0.02 eV
barrier: 2.44 ± 0.02 eV

reactant: C1O[C:3]([CH2:2][Br:1])=[CH:4]1
product: C1O[C@@:3]2([Br:1])[CH2:2][C@@H:4]12
bonds: broken Br1–C2; formed Br1–C3, C2–C4
reaction energy: 0.50 ± 0.02 eV
barrier: 2.60 ± 0.09 eV

reactant: BrCC1=[CH:1][CH2:2]O1
product: BrCC1=[O+][CH-:2][CH2:1]1
bonds: broken C2–H3; formed C1–H3
reaction energy: 1.74 ± 0.02 eV
barrier: 2.79 ± 0.02 eV

reactant: BrC[C:1]1=[CH:2][CH2:3][O:4]1
product: BrC[C:1]#[CH:2].[CH2:3]=[O:4]
bonds: broken C1–O4, C2–C3
reaction energy: 0.99 ± 0.02 eV
barrier: 3.44 ± 0.02 eV

reactant: C/[CH:1]=C/[N+](=O)[O-:2].[SH2:3]
product: C[CH:1](/C=[N+](/[O-])[OH:2])[SH:3]
bonds: broken S3–H4; formed C1–S3, O2–H4
reaction energy: -0.28 ± 0.02 eV
barrier: 1.06 ± 0.02 eV

reactant: C/C=C/[N+](=[O:1])[O-:2].[SH2:3]
product: C/C=C/N([O:1][SH:3])[OH:2]
bonds: broken S3–H4; formed O1–S3, O2–H4
reaction energy: 0.76 ± 0.02 eV
barrier: 1.50 ± 0.09 eV

reactant: C/C=C/[N+:1](=O)[O-:2].[SH2:3]
product: C/C=C/[N+:1]([O-])([OH:2])[SH:3]
bonds: broken S3–H4; formed N1–S3, O2–H4
reaction energy: 1.09 ± 0.02 eV
barrier: 1.76 ± 0.09 eV

reactant: C/C=C/[N+:1](=O)[O-:2].[SH2:3]
product: C/C=C/[N:1]=O.[O:2]=[SH2:3]
bonds: broken N1–O2; formed O2–S3
reaction energy: 1.09 ± 0.02 eV
barrier: 3.18 ± 0.02 eV

reactant: CN(C)/[CH:1]=C/[N+]([O-])=[O:2].[SiH4:3]
product: CN(C)[CH2:1]/C=[N+](/[O-])[O:2][SiH3:3]
bonds: broken Si3–H4; formed C1–H4, O2–Si3
reaction energy: -1.27 ± 0.03 eV
barrier: 1.19 ± 0.03 eV

reactant: CN(C)/[CH:1]=C/[N+]([O-])=[O:2].[SiH4:3]
product: CN(C)[CH:1](/C=[N+](/[O-])[OH:2])[SiH3:3]
bonds: broken Si3–H4; formed C1–Si3, O2–H4
reaction energy: -0.19 ± 0.03 eV
barrier: 1.64 ± 0.03 eV

reactant: O=[N+:2](/[CH:1]=C/C1CC1)[O-:3].[FH:4]
product: C(/C1CC1)=[CH:1]\[F:4].O=[N:2][OH:3]
bonds: broken C1–N2, F4–H5; formed C1–F4, O3–H5
reaction energy: 0.35 ± 0.03 eV
barrier: 2.63 ± 0.03 eV

reactant: O=[N+:1](/C=C/C1CC1)[O-:2].[FH:3]
product: O=[N:1]/C=C/C1CC1.[OH:2][F:3]
bonds: broken N1–O2, F3–H4; formed O2–F3, O2–H4
reaction energy: 3.30 ± 0.03 eV
barrier: 3.83 ± 0.03 eV

reactant: CC(=O)O[C:1]1(N)[CH2:2][SiH2:3][CH2:4]1
product: CC(=O)O[C:1](N)=[CH2:4].[CH2:2]=[SiH2:3]
bonds: broken C1–C2, Si3–C4
reaction energy: 2.23 ± 0.03 eV
barrier: 2.39 ± 0.03 eV

reactant: C=C[C:1](O)([F:2])[SH:3]
product: C=C[C:1](O)=[S:3].[FH:2]
bonds: broken C1–F2, S3–H4; formed F2–H4
reaction energy: -0.01 ± 0.02 eV
barrier: 1.55 ± 0.02 eV

reactant: C=C[C:1](S)([OH:2])[F:3]
product: C=C[C:1](S)=[O:2].[FH:3]
bonds: broken C1–F3, O2–H4; formed F3–H4
reaction energy: -0.06 ± 0.02 eV
barrier: 1.60 ± 0.02 eV

reactant: C=C[C:1](F)([OH:2])[SH:3]
product: C=C[C:1](F)=[O:2].[SH2:3]
bonds: broken C1–S3, O2–H4; formed S3–H4
reaction energy: -0.08 ± 0.02 eV
barrier: 1.80 ± 0.02 eV

reactant: C=C[C:1](F)([OH:2])[SH:3]
product: C=C[C:1](F)=[S:3].[OH2:2]
bonds: broken C1–O2, S3–H4; formed O2–H4
reaction energy: 0.39 ± 0.02 eV
barrier: 1.87 ± 0.02 eV

reactant: CCC(=[C:1]=C1CCC1)[O:2][CH2:3][OH:4]
product: CCC([CH:1]=C1CCC1)=[O:2].[CH2:3]=[O:4]
bonds: broken O2–C3, O4–H5; formed C1–H5
reaction energy: -0.41 ± 0.02 eV
barrier: 1.27 ± 0.02 eV

reactant: CCC(=C=C1CCC1)[O:1][CH2:2][OH:3]
product: CCC(=C=C1CCC1)[OH:1].[CH2:2]=[O:3]
bonds: broken O1–C2, O3–H4; formed O1–H4
reaction energy: 0.76 ± 0.02 eV
barrier: 2.23 ± 0.02 eV

reactant: CC1(O[CH:2]=[CH2:1])CC([NH2:3])=[CH:4]C1=O
product: C[C@]12CC(=[NH:3])[C@H:4](C1=O)[CH2:1][CH2:2]O2
bonds: broken N3–H5; formed C1–C4, C2–H5
reaction energy: -0.23 ± 0.03 eV
barrier: 3.21 ± 0.03 eV

reactant: C=COC1(C)CC([NH2:1])=[CH:2]C1=O
product: C=COC1(C)CC(=[NH:1])[CH2:2]C1=O
bonds: broken N1–H3; formed C2–H3
reaction energy: 0.42 ± 0.03 eV
barrier: 3.21 ± 0.03 eV

reactant: C=COC1([CH3:1])C[C:2](N)=[CH:3]C1=O
product: C=CO[C@@]12C[C@@H:2](N)[C@@H:3](C1=O)[CH2:1]2
bonds: broken C1–H4; formed C1–C3, C2–H4
reaction energy: 1.27 ± 0.03 eV
barrier: 4.06 ± 0.09 eV

reactant: C=COC1(C)C(=O)C=[C:2]([NH2:3])[CH2:1]1
product: C=COC(C)(C(=O)C=[C:2]=[NH:3])[CH3:1]
bonds: broken C1–C2, N3–H4; formed C1–H4
reaction energy: 1.17 ± 0.03 eV
barrier: 4.27 ± 0.03 eV

reactant: CC(O)/[C:1](C)=C/[C:2](C)(C)[CH2:3][OH:4]
product: C[C@H](O)[C@H:1](C)C=[C:2](C)C.[CH2:3]=[O:4]
bonds: broken C2–C3, O4–H5; formed C1–H5
reaction energy: 0.69 ± 0.02 eV
barrier: 2.05 ± 0.02 eV

reactant: CC(/[C:1](C)=[CH:2]/C(C)(C)CO)[OH:3]
product: C[C@H]1[C@:1](C)([CH2:2]C(C)(C)CO)[O:3]1
bonds: broken O3–H4; formed C1–O3, C2–H4
reaction energy: 0.36 ± 0.02 eV
barrier: 3.00 ± 0.02 eV

reactant: C/C(=C\C(C)(C)CO)[CH:1]([CH3:2])[OH:3]
product: C/C(=C\C(C)(C)CO)[CH:1]=[CH2:2].[OH2:3]
bonds: broken C1–O3, C2–H4; formed O3–H4
reaction energy: 0.58 ± 0.02 eV
barrier: 3.19 ± 0.02 eV

reactant: CC(O)/[C:1](C)=[CH:2]/C(C)(C)C[OH:3]
product: C[C@H](O)[C@@:1]1(C)[CH2:2]C(C)(C)C[O:3]1
bonds: broken O3–H4; formed C1–O3, C2–H4
reaction energy: -0.64 ± 0.02 eV
barrier: 3.30 ± 0.02 eV

reactant: CC(O)/[C:1](C)=[CH:2]/C(C)(C)[CH2:3]O
product: C[C@H](O)[C@H:1](C)[C@H:2]1C(C)(C)[C@@H:3]1O
bonds: broken C3–H4; formed C1–H4, C2–C3
reaction energy: 0.16 ± 0.02 eV
barrier: 3.66 ± 0.09 eV

reactant: C/C(=C\[C:1](C)(C)[CH2:2][OH:3])C(C)O
product: C/C(=C\[CH:1](C)C)C(C)O.[CH2:2]=[O:3]
bonds: broken C1–C2, O3–H4; formed C1–H4
reaction energy: 0.84 ± 0.02 eV
barrier: 4.08 ± 0.02 eV

reactant: C=C=[C:1]=C1CC[CH2:2]N=N1
product: C=C=[CH:1]C1=NN=[CH:2]CC1
bonds: broken C2–H3; formed C1–H3
reaction energy: -0.94 ± 0.03 eV
barrier: 2.61 ± 0.03 eV

reactant: C(=C=[CH2:1])=C1N=NCC[CH2:2]1
product: C(#C[CH3:1])C1=[CH:2]CCN=N1
bonds: broken C2–H3; formed C1–H3
reaction energy: -0.52 ± 0.03 eV
barrier: 2.71 ± 0.03 eV

reactant: C(=C=[C:2]1C[CH2:3]CN=N1)=[CH2:1]
product: C(#C[C@:2]12C[C@H:3]1CN=N2)[CH3:1]
bonds: broken C3–H4; formed C1–H4, C2–C3
reaction energy: -0.34 ± 0.03 eV
barrier: 3.04 ± 0.03 eV

reactant: C/C(=C\C#N)CC[CH:2]([SiH2:1]C)[Cl:3]
product: C/C(=C\C#N)CC[CH2:2][SiH:1](C)[Cl:3]
bonds: broken Si1–H4, C2–Cl3; formed Si1–Cl3, C2–H4
reaction energy: -1.75 ± 0.03 eV
barrier: 2.24 ± 0.03 eV

reactant: C[SiH2]C(Cl)CC/C(=C/C#[N:2])[CH3:1]
product: C[SiH2]C(Cl)CCC(C=C=[NH:2])=[CH2:1]
bonds: broken C1–H3; formed N2–H3
reaction energy: 1.16 ± 0.03 eV
barrier: 2.84 ± 0.03 eV

reactant: C[SiH2:1]C(Cl)CC/[C:2](C)=[CH:3]/C#N
product: C[Si@@H:1]1[C@H](Cl)CC[C@:2]1(C)[CH2:3]C#N
bonds: broken Si1–H4; formed Si1–C2, C3–H4
reaction energy: -0.78 ± 0.03 eV
barrier: 3.07 ± 0.03 eV

reactant: C[SiH2]C(Cl)CC/C([CH3:1])=[CH:2]/[C:3]#[N:4]
product: C[SiH2][C@H](Cl)CCC(=[CH2:1])[C@H:2]1[CH:3]=[N:4]1
bonds: broken C1–H5; formed C2–N4, C3–H5
reaction energy: 2.05 ± 0.03 eV
barrier: 3.45 ± 0.09 eV

reactant: C[SiH2][CH:1](Cl)CC/[C:2](C)=[CH:3]/C#N
product: C[SiH2][C@:1]1(Cl)CC[C@H:2](C)[C@H:3]1C#N
bonds: broken C1–H4; formed C1–C3, C2–H4
reaction energy: -0.56 ± 0.03 eV
barrier: 4.24 ± 0.09 eV

reactant: CCC(Br)N[PH2:3].OC(CF)=[C:1]=[S:2]
product: CCC(Br)N[PH:3][S:2]/[CH:1]=C(/O)CF
bonds: broken P3–H4; formed C1–H4, S2–P3
reaction energy: -2.12 ± 0.04 eV
barrier: 0.81 ± 0.04 eV